Computed reactions, easiest found (electronic energies, gas phase; products apart; ±0.5 kcal/mol)

product, barrier, reaction energy (kcal/mol)

**C/N=C(\C)C(C)=S**
C=C1SC1(C)NC	37.3	11.3
C=C(S)/C(C)=N/C	60.5	2.8  ([1,3] hydrogen shift)
C=N/C(C)=C(\C)S	64.2	5.3  ([1,5] hydrogen shift)

**C/N=C1\OOO\C1=C\S**
CNC1=C(C=S)OOO1	7.5	1.7  ([1,5] hydrogen shift)

**CC1=C(C)OOCC1**
C=C(C)C(C)=O.C=O	9.4	-37.3  (retro-[4+2] cycloaddition)